Easiest reactions found, calculated (gas phase, electronic energies; relative to separate molecules; products apart, ions in contact; closed-shell steps only; machine-learned potential)

# CO[C@@](C)(N)[C@H](C)N=S
- C/C=N/S.COC(C)=N: barrier 0.58 ± 0.09 eV, ΔE = -0.43 ± 0.09 eV
- C/C=[N+](\[S-])C(C)(N)OC: barrier 0.94 ± 0.09 eV, ΔE = -0.77 ± 0.09 eV  ([1,2] shift of a group)
- C/C=[N+](/[S-])C(C)(N)OC: barrier 1.20 ± 0.09 eV, ΔE = -0.43 ± 0.09 eV  ([1,2] shift of a group)
- COC(C)(N)/C(C)=N\S: barrier 2.21 ± 0.09 eV, ΔE = -0.76 ± 0.09 eV  ([1,3] hydrogen shift)
- CC(=N)C(C)N=S.CO: barrier 2.35 ± 0.09 eV, ΔE = 0.61 ± 0.09 eV  (loss of methanol)
- COC(C)(N)/C(C)=N/S: barrier 2.35 ± 0.09 eV, ΔE = -0.84 ± 0.09 eV  ([1,3] hydrogen shift)

* * *

# CNCOC=N.O=C(Br)OCO
- C[NH2+]COC=N.O=C1OCO1.[Br-]: barrier 1.25 ± 0.04 eV, ΔE = -0.17 ± 0.04 eV  (loss of bromide)
- CNCOC(=N)C(O)(Br)OCO: barrier 3.78 ± 0.04 eV, ΔE = 0.01 ± 0.04 eV  (addition)

* * *

# FC12N[S+]1[C-]2C1CO1
- N=C(F)C(=S)C1CO1: barrier 0.99 ± 0.09 eV, ΔE = -1.06 ± 0.02 eV
- N=C(F)C1=CCOS1: barrier 1.51 ± 0.03 eV, ΔE = -1.63 ± 0.02 eV
- O=CC[C-]1[S+]2NC12F: barrier 2.17 ± 0.09 eV, ΔE = -0.97 ± 0.02 eV
- O=C/C=C1/SNC1F: barrier 2.83 ± 0.09 eV, ΔE = -1.18 ± 0.02 eV

* * *

# CC1ON(C)SCS1
- C/N=S1\CSC(C)O1: barrier 1.62 ± 0.09 eV, ΔE = -0.32 ± 0.03 eV  ([1,2] shift of a group)
- C/N=[S+]/CSC(C)[O-]: barrier 1.75 ± 0.09 eV, ΔE = 1.67 ± 0.09 eV  (ring opening)

* * *

# C=C1CCCN1C(F)CO
- C[C@@]12CCCN1[C@@H](F)CO2: barrier 1.78 ± 0.03 eV, ΔE = -0.48 ± 0.03 eV
- C=C1CCCN1/C=C/O.F: barrier 2.01 ± 0.03 eV, ΔE = 0.70 ± 0.03 eV  (loss of hydrogen fluoride)
- CC1=NCCC1.O/C=C/F: barrier 2.75 ± 0.03 eV, ΔE = 0.96 ± 0.03 eV
- F[C@@H]1COC[C@@H]2CCCN21: barrier 3.44 ± 0.03 eV, ΔE = -0.19 ± 0.03 eV
- F[C@@H]1COC[C@H]2CCCN21: barrier 3.83 ± 0.03 eV, ΔE = -0.08 ± 0.03 eV
- C=C1[CH-]CC[NH+]1C(F)CO: barrier 3.84 ± 0.03 eV, ΔE = 2.45 ± 0.03 eV  (hydrogen shift)

* * *

# C=C(O)C(BOCC)=C=NC
- CCOBC1=C(O)C/C1=N/C: barrier 1.64 ± 0.03 eV, ΔE = -0.12 ± 0.03 eV  (ring closure (ring of 4))
- CCOBC(=C=NC)C(C)=O: barrier 2.27 ± 0.03 eV, ΔE = -0.60 ± 0.03 eV  ([1,3] hydrogen shift)
- CCOB/C(C#N)=C(\O)CC: barrier 2.31 ± 0.09 eV, ΔE = -1.39 ± 0.03 eV  ([1,5] shift of a group)
- C=C.C=C(O)C(BO)=C=NC: barrier 3.00 ± 0.03 eV, ΔE = 0.72 ± 0.03 eV  (loss of ethylene)
- C#CC(BOCC)=C=NC.O: barrier 3.75 ± 0.03 eV, ΔE = 1.35 ± 0.03 eV  (loss of water)

* * *

# ClC1=NC2=N[C@@H]2[C@H]1Cl
- ClC1=N[C]N=CC1Cl: barrier 1.25 ± 0.02 eV, ΔE = -0.09 ± 0.03 eV  (ring opening)
- N=C1C=C(Cl)C(Cl)=N1: barrier 1.63 ± 0.03 eV, ΔE = -2.67 ± 0.02 eV
- Cl/C=C(Cl)/N=C1C=N\1: barrier 1.82 ± 0.03 eV, ΔE = -0.28 ± 0.02 eV  (ring opening)

* * *

# F[C@@H](Cl)[C@H]1COCN1
- Cl.F/C=C1\COCN1: barrier 2.75 ± 0.02 eV, ΔE = 0.91 ± 0.02 eV  (loss of hydrogen chloride)
- C=N[C@H](CO)[C@@H](F)Cl: barrier 2.88 ± 0.02 eV, ΔE = 0.32 ± 0.02 eV
- Cl/C=C1/COCN1.F: barrier 3.10 ± 0.02 eV, ΔE = 0.51 ± 0.02 eV  (loss of hydrogen fluoride)
- F[C@@H]1NCOC[C@@H]1Cl: barrier 3.52 ± 0.02 eV, ΔE = -0.30 ± 0.02 eV
- [CH2-]/[NH+]=C(\CO)C(F)Cl: barrier 3.68 ± 0.03 eV, ΔE = 1.45 ± 0.03 eV
- C=N[C@H](C=O)[C@@H](F)Cl.[H][H]: barrier 3.73 ± 0.02 eV, ΔE = 1.63 ± 0.02 eV  (loss of hydrogen)
- C=C(NCO)C(F)Cl: barrier 3.98 ± 0.03 eV, ΔE = 0.23 ± 0.02 eV
- C1=NCOC1.FCCl: barrier 4.64 ± 0.02 eV, ΔE = 0.87 ± 0.02 eV